[R]C=CN(C)C with hydrogen chloride (addition): calculated barriers against R (gas phase, electronic energies; relative to separate molecules; lowest routes found)

R = trifluoromethyl: CN(C)/C=C/C(F)(F)F.Cl → CN(C)C(Cl)CC(F)(F)F

barrier, eV
CN(C)/C=C/C(C)(C)C.Cl → CN(C)C(Cl)CC(C)(C)C: 0.12 ± 0.03
C=CN(C)C.Cl → CC(Cl)N(C)C: 0.14 ± 0.02
CN(C)/C=C/CO.Cl → CN(C)C(Cl)CCO: 0.15 ± 0.02
CN(C)/C=C/P(C)C.Cl → CN(C)C(Cl)CP(C)C: 0.17 ± 0.03
C/C=C/N(C)C.Cl → CCC(Cl)N(C)C: 0.17 ± 0.02
CN(C)/C=C/C1CCC1.Cl → CN(C)C(Cl)CC1CCC1: 0.18 ± 0.03
C#CC/C=C/N(C)C.Cl → C#CCCC(Cl)N(C)C: 0.18 ± 0.03
CN(C)/C=C/CCl.Cl → CN(C)C(Cl)CCCl: 0.18 ± 0.03
CN(C)/C=C/CN.Cl → CN(C)C(Cl)CCN: 0.20 ± 0.02
CN(C)/C=C/C1CO1.Cl → CN(C)[C@@H](Cl)C[C@H]1CO1: 0.21 ± 0.03
CN(C)/C=C/CC(=O)O.Cl → CN(C)C(Cl)CCC(=O)O: 0.24 ± 0.03
CN(C)/C=C/c1ccc(N)cc1.Cl → CN(C)C(Cl)Cc1ccc(N)cc1: 0.25 ± 0.04
CN(C)/C=C/S.Cl → CN(C)C(Cl)CS: 0.26 ± 0.02
COc1ccc(/C=C/N(C)C)cc1.Cl → COc1ccc(CC(Cl)N(C)C)cc1: 0.27 ± 0.04
CO/C=C/N(C)C.Cl → COCC(Cl)N(C)C: 0.27 ± 0.02
CN(C)/C=C/C(F)(F)F.Cl → CN(C)C(Cl)CC(F)(F)F: 0.30 ± 0.03
CN(C)/C=C/c1ccco1.Cl → CN(C)C(Cl)Cc1ccco1: 0.34 ± 0.03
C=C/C=C/N(C)C.Cl → C=CCC(Cl)N(C)C: 0.34 ± 0.02
CC(=O)/C=C/N(C)C.Cl → CC(=O)CC(Cl)N(C)C: 0.40 ± 0.03
CN(C)/C=C/C(N)=O.Cl → CN(C)C(Cl)CC(N)=O: 0.55 ± 0.03